Isomers by computed energy, kcal/mol (electronic energies, gas phase; best shapes found; machine-learned potential, ±0.6 kcal/mol)

CC1=CC(=S)OC1C < CC1=C(C)OC(=S)C1 < C[C@]12CC(=S)O[C@H]1C2 < CC(C=C=S)CC=O < C[C@]12C=C(S)O[C@H]1C2 < CC1(CC(=O)S)C=C1 < CC1(CC(O)=S)C=C1 < C[C@]12C[C@]3(S)O[C@H]1[C@H]23 < C=C(S)OC1CC1=C < C=C(S)OC1C=C1C
0.0, 3.8, 18.8, 27.8, 32.6, 48.3, 50.1, 64.0, 64.1, 67.7

---

ClC1=CO[SiH2]S1 < O=C(Cl)C1[SiH2]S1 < O=CC1(Cl)[SiH2]S1 < Cl[C@]12O[C@H]1[SiH2]S2
0.0, 20.3, 34.5, 51.7

---

CSS[C@]1(S)SCO[C@@H]1N < CSSC(=S)C(N)OCS < CSSC([S-])(C=[NH2+])OCS
0.0, 7.6, 25.5

---

C1=C2OCSC2CNC1 < C1=C[C@H]2OCS[C@@H]2CN1 < SCOC1=CC=NCC1 < SCOC1=CCNC=C1 < C=C/C(=C\C=N)OCS < SCOC1=C[CH-][NH+]=CC1
0.0, 1.2, 6.4, 10.2, 22.2, 32.7

---

CN[C@@H]([SiH2]C=N)[C@H]1CS1 < CN1NC[SiH2]C1/C=C\S < CN1NC[SiH2][C@H]1[C@H]1CS1
0.0, 9.7, 10.5

---

O=C=CC(=S)C(=O)/C=C\C=O < O=CC#CC(=O)/C=C\C1OS1 < O=C=C=C/C(O)=C\C=C1\OS1 < O=C1C=C1C(=O)/C=C\C1OS1 < O=C=C=C=C(O)/C=C\C1OS1 < O=C1C#CC(O)=C[C@H]1[C@H]1OS1
0.0, 59.5, 61.1, 65.5, 71.4, 78.0

---

NC1=CCCCN1 < N=C=CCCCN < NC#CCCCN < N[C]C1CCCN1
0.0, 28.4, 38.9, 41.0

---

N=C1C=C(O)C(=O)CC1 < NC1=CC(=O)C(=O)CC1 < NC1=C=C(O)C(=O)CC1 < N=C1CCC2(O)C(O)=C12
0.0, 0.8, 39.1, 71.7

---

C=C(C=S)/C=N/C < CN/C=C1/CC1=S < CSC1=C(C=N)C1 < C/N=C/C1=C(S)C1 < C/[NH+]=C\C1=CC1[S-]
0.0, 23.5, 26.1, 31.4, 56.1

---

O[C@]1(CF)CC[C@@H](Br)C1 < CCC(Br)CC(=O)CF < CCC(Br)/C=C(/O)CF < CCC(Br)C/C(O)=C\F < CC[C@]1(Br)C[C@@]1(O)CF
0.0, 6.7, 16.8, 18.4, 25.9